Lowest calculated barriers found (gas phase, no zero-point energy; reactants and products apart; closed-shell steps only)

{"reactant": "CC/C(CF)=C(\\C)CN", "reactions_kcal_mol": [{"product": "C=C(C)/C(=C/F)CC.N", "barrier": 59.4, "reaction_energy": 8.2, "error": 0.6, "type": "loss of ammonia"}, {"product": "C=C(CC)/C(C)=C\\N.F", "barrier": 60.8, "reaction_energy": 3.6, "error": 0.7, "type": "loss of hydrogen fluoride"}, {"product": "CC[C@@H](CF)[C@]1(C)CN1", "barrier": 76.0, "reaction_energy": 7.2, "error": 0.6}]}

{"reactant": "OCC(F)(/C=C/F)CF", "reactions_kcal_mol": [{"product": "C=O.FC/C=C(/F)CF", "barrier": 54.7, "reaction_energy": 24.9, "error": 0.6, "type": "loss of formaldehyde"}, {"product": "C=O.FC/C=C(\\F)CF", "barrier": 55.0, "reaction_energy": 22.7, "error": 0.6, "type": "loss of formaldehyde"}, {"product": "F.OCC(/C=C/F)=C/F", "barrier": 56.7, "reaction_energy": 11.0, "error": 0.6, "type": "loss of hydrogen fluoride"}, {"product": "FC[C@@]1(F)CO[C@@H](F)C1", "barrier": 64.7, "reaction_energy": -19.8, "error": 0.6}, {"product": "FC[C@@]1(F)CO[C@H](F)C1", "barrier": 67.7, "reaction_energy": -19.2, "error": 0.6}, {"product": "F.OCC(=C=CF)CF", "barrier": 73.0, "reaction_energy": 30.8, "error": 0.6, "type": "loss of hydrogen fluoride"}, {"product": "FC[C@@H]1OC[C@@]1(F)CF", "barrier": 78.6, "reaction_energy": 9.8, "error": 0.6}, {"product": "FC[C@@H]1OC[C@]1(F)CF", "barrier": 79.0, "reaction_energy": 9.3, "error": 0.6}]}

{"reactant": "CC(=S)N(C)N1CC1", "reactions_kcal_mol": [{"product": "C=NCS/C(C)=N/C", "barrier": 46.8, "reaction_energy": -24.9, "error": 0.6}, {"product": "C/N=C(/C)S.C1=NC1", "barrier": 49.2, "reaction_energy": 13.3, "error": 0.6}, {"product": "C/N=C(\\C)SN1CC1", "barrier": 62.0, "reaction_energy": -3.1, "error": 2.1, "type": "[1,3] shift of a group"}]}

{"reactant": "C#C[C@@](C)(N)[C@](C)(F)Cl", "reactions_kcal_mol": [{"product": "C#CC(C)(N)C(=C)F.Cl", "barrier": 52.6, "reaction_energy": 23.1, "error": 0.6, "type": "loss of hydrogen chloride"}, {"product": "C[C@]1([C@](C)(F)Cl)[C-]=C[NH2+]1", "barrier": 56.7, "reaction_energy": 51.6, "error": 0.6, "type": "ring closure (ring of 4)"}, {"product": "C#CC(C)(N)C(=C)Cl.F", "barrier": 63.7, "reaction_energy": 18.2, "error": 0.6, "type": "loss of hydrogen fluoride"}, {"product": "C=C(F)Cl.C=C=C(C)N", "barrier": 68.5, "reaction_energy": 28.0, "error": 0.6}, {"product": "C#CC(=C)C(C)(F)Cl.N", "barrier": 76.2, "reaction_energy": 15.6, "error": 0.6, "type": "loss of ammonia"}, {"product": "C[C@]1(Cl)/C(=C\\F)[C@@]1(C)N", "barrier": 80.2, "reaction_energy": 8.8, "error": 0.6}, {"product": "C=C1N[C@@]1(C)[C@](C)(F)Cl", "barrier": 90.3, "reaction_energy": 3.6, "error": 0.6}, {"product": "C#CC(C)=N.CC(F)Cl", "barrier": 105.5, "reaction_energy": 18.1, "error": 0.6}]}

{"reactant": "CP(Cl)[SiH]1CC1", "reactions_kcal_mol": [{"product": "CP1CC[SiH]1Cl", "barrier": 38.0, "reaction_energy": -34.6, "error": 0.4}, {"product": "C/P=[SiH]\\CCCl", "barrier": 48.4, "reaction_energy": 12.4, "error": 0.4}, {"product": "C=C[SiH2]P(C)Cl", "barrier": 54.8, "reaction_energy": -7.7, "error": 0.4}, {"product": "C=P[SiH]1CC1.Cl", "barrier": 61.6, "reaction_energy": 37.7, "error": 0.4, "type": "loss of hydrogen chloride"}]}

{"reactant": "C=CC1C=C1N.OC12CN1C2", "reactions_kcal_mol": [{"product": "C[C@@H](OC12CN1C2)[C@@H]1C=C1N", "barrier": 44.4, "reaction_energy": -17.8, "error": 0.8, "type": "addition"}, {"product": "NC1=CC1CCOC12CN1C2", "barrier": 51.6, "reaction_energy": -15.8, "error": 0.8, "type": "addition"}]}

{"reactant": "[BH3-][NH+]=C=NCCCl", "reactions_kcal_mol": [{"product": "BN/C=N/CCCl", "barrier": 14.9, "reaction_energy": -43.4, "error": 0.5, "type": "[1,3] hydrogen shift"}, {"product": "C=CCl.[BH3-][NH2+]C#N", "barrier": 51.5, "reaction_energy": 20.8, "error": 0.5}, {"product": "[BH3-][NH2+]C1=NCC1Cl", "barrier": 92.5, "reaction_energy": 3.4, "error": 0.5}]}

{"reactant": "C/C(=C/F)CS.NC(=O)C=C=O", "reactions_kcal_mol": [{"product": "C/C(=C/F)CSC(=O)CC(N)=O", "barrier": 35.3, "reaction_energy": -32.1, "error": 0.8, "type": "addition"}]}

{"reactant": "C#CCCCN.NCC(=O)S", "reactions_kcal_mol": [{"product": "NCCC=C=CC(O)(S)CN", "barrier": 35.0, "reaction_energy": -12.3, "error": 0.8, "type": "addition"}, {"product": "C=C(CCCN)OC(=S)CN", "barrier": 58.9, "reaction_energy": -24.7, "error": 0.8, "type": "addition"}]}

{"reactant": "CC/C(CN)=N/C(C)O", "reactions_kcal_mol": [{"product": "CC=O.CCC(=N)CN", "barrier": 41.9, "reaction_energy": 10.6, "error": 0.6, "type": "loss of acetaldehyde"}, {"product": "C/C=N/C(=C/N)CC.O", "barrier": 55.2, "reaction_energy": 10.5, "error": 0.6, "type": "loss of water"}, {"product": "C/C=N/C(=C\\N)CC.O", "barrier": 57.8, "reaction_energy": 9.5, "error": 0.6, "type": "loss of water"}, {"product": "C=C(CC)/N=C(/C)O.N", "barrier": 58.9, "reaction_energy": -1.3, "error": 0.6, "type": "loss of ammonia"}, {"product": "C=CO.CCC(=N)CN", "barrier": 65.5, "reaction_energy": 19.8, "error": 0.6}, {"product": "CC[C@@]1(N[C@H](C)O)CN1", "barrier": 69.6, "reaction_energy": 13.5, "error": 0.6}, {"product": "C.CCC(=C/N)/N=C\\O", "barrier": 74.3, "reaction_energy": 5.1, "error": 0.6, "type": "loss of methane"}, {"product": "C.CC/C(CN)=N/C=O", "barrier": 87.3, "reaction_energy": 4.2, "error": 0.6, "type": "loss of methane"}]}

{"reactant": "C#CC(C)C(N)=O", "reactions_kcal_mol": [{"product": "C#CC(C)C(=N)O", "barrier": 46.9, "reaction_energy": 12.1, "error": 0.5, "type": "[1,3] hydrogen shift"}, {"product": "C=C=CC.N=C=O", "barrier": 58.0, "reaction_energy": 15.8, "error": 0.5, "type": "loss of isocyanic acid"}, {"product": "CC1(C(N)=O)C=C1", "barrier": 73.4, "reaction_energy": 17.5, "error": 0.5}, {"product": "CC=C=CC(N)=O", "barrier": 79.3, "reaction_energy": -3.1, "error": 0.5, "type": "[1,3] shift of a group"}, {"product": "CC1=C=COC1N", "barrier": 79.6, "reaction_energy": 52.9, "error": 0.5}, {"product": "C#CCC.N=C=O", "barrier": 87.7, "reaction_energy": 16.5, "error": 0.5, "type": "loss of isocyanic acid"}]}

{"reactant": "O=C1CCC(F)=C1Cl", "reactions_kcal_mol": [{"product": "OC1=CCC(F)=C1Cl", "barrier": 76.7, "reaction_energy": 15.0, "error": 0.6, "type": "[1,3] hydrogen shift"}, {"product": "O=C1C[C@@H]2[C@H](F)[C@]12Cl", "barrier": 80.4, "reaction_energy": 34.7, "error": 2.1}, {"product": "C=C(F)/C(Cl)=C1\\CO1", "barrier": 80.6, "reaction_energy": 55.0, "error": 0.6, "type": "[1,5] shift of a group"}, {"product": "O=C=CC/C(F)=C/Cl", "barrier": 86.2, "reaction_energy": 27.9, "error": 0.6}, {"product": "C/C=C(/F)C(Cl)=C=O", "barrier": 100.0, "reaction_energy": 31.9, "error": 0.6}, {"product": "OC1=C(Cl)C(F)=CC1", "barrier": 101.2, "reaction_energy": 13.3, "error": 0.6, "type": "[1,5] hydrogen shift"}]}